Computed activation energies (gas phase, electronic energies; relative to separate molecules; closed-shell steps only; machine-learned potential)

From N#CC(=N)CN
* N#C/C(N)=C\N, activation energy 2.86 ± 0.02 eV
* N#CCN.[C-]#[NH+], activation energy 3.00 ± 0.02 eV
* C=N.N=C=C=N, activation energy 3.01 ± 0.02 eV
* C=N.N#CC=N, activation energy 3.66 ± 0.09 eV
* CN.N#CC#N, activation energy 4.29 ± 0.02 eV

From CN(O)/C=C1/[C]N=CC1
* CN(O)/C=C1/[C@H]2N=C[C@@H]12, activation energy 2.23 ± 0.03 eV
* C/N=C\C1=C=NC=C1.O, activation energy 2.69 ± 0.09 eV

From CCC(=C=O)CCBr
* CCC1(C(=O)Br)CC1, activation energy 2.41 ± 0.03 eV
* Br.C=CC(=C=O)CC, activation energy 2.53 ± 0.02 eV
* CC[C@@]1(C=O)C[C@H]1Br, activation energy 2.76 ± 0.09 eV
* C=C.OC#CCCBr, activation energy 3.09 ± 0.02 eV
* OC1=C(CCBr)CC1, activation energy 3.69 ± 0.03 eV

From C#[N+][O-].c1ccc(C2CC2)cc1
* C1=C[C@@H]2C=NO[C@@H]2C(C2CC2)=C1, activation energy 0.89 ± 0.04 eV
* C#N.C=C.O=Cc1ccccc1, activation energy 3.08 ± 0.09 eV
* C#N.C=Cc1ccccc1.C=O, activation energy 3.09 ± 0.09 eV

From CC(C)c1ccc(CO)cc1
* C=O.CC(C)c1ccccc1, activation energy 3.88 ± 0.02 eV

From C#[N+][O-].CC(=O)Nc1ccccc1
* CC1(Nc2ccccc2)OC=NO1, activation energy 0.86 ± 0.04 eV
* CC(=O)NC1=CC=C[C@@H]2C=NO[C@H]12, activation energy 0.86 ± 0.04 eV

From CC(=O)C/C=N\C(=O)CC1CCC1
* C/C(O)=C/C=N\C(=O)CC1CCC1, activation energy 2.73 ± 0.04 eV
* CC(=O)C/C=N\C(O)=C\C1CCC1, activation energy 3.15 ± 0.04 eV
* C=C(CC)CC(=O)/N=C\CC(C)=O, activation energy 3.51 ± 0.10 eV
* C=C1CCC1.CC(=O)C[CH-][N+]#CO, activation energy 3.62 ± 0.04 eV

From C=C/C=C/OC.c1ccccc1
* CO/C=C/[C@@H]1C[C@H]2C=C[C@@H]1C=C2, activation energy 1.65 ± 0.02 eV
* C=C/C=C(/OC)C1C=CCC=C1, activation energy 2.93 ± 0.02 eV
* COC/C=C/Cc1ccccc1, activation energy 3.30 ± 0.02 eV
* C=C/C=C/OCC1C=CCC=C1, activation energy 3.50 ± 0.03 eV